Easiest reactions found, calculated (gas phase, electronic energies; reactants and products apart; from a machine-learned potential, ±3 kJ/mol)

{"reactant": "CNC.NC(=O)C=C=O", "reactions_kj_mol": [{"product": "CNCC(=O)/C=C(/N)O", "reaction_energy": -97, "barrier": 163, "type": "addition"}, {"product": "CN(C)C(=O)C=C=O.N", "reaction_energy": -21, "barrier": 199}]}


{"reactant": "C/N=C/C1(N)C=C1F", "reactions_kj_mol": [{"product": "C/N=C/C(N)=C\\[C]F", "reaction_energy": -16, "barrier": 57, "type": "ring opening"}, {"product": "C/N=C/C(N)=C/[C]F", "reaction_energy": -15, "barrier": 101, "type": "ring opening"}]}


{"reactant": "CS.O=C=Cc1ccc(Cl)cc1", "reactions_kj_mol": [{"product": "CS/C(O)=C/c1ccc(Cl)cc1", "reaction_energy": -73, "barrier": 113, "type": "addition"}, {"product": "O=C(/C=C1/C=CC(Cl)=CC1)CS", "reaction_energy": 0, "barrier": 271, "type": "addition"}]}